[R]C=CCCl: calculated barriers against R (electronic energies, gas phase; closed-shell steps only; lowest routes found; machine-learned potential)

R = dimethylphosphino: CP(C)/C=C/CCl → CP(C)[C@H]1C[C@@H]1Cl

| R | barrier (kcal/mol) | reaction energy (kcal/mol) |
|---|---|---|
| trimethylsilyl | 61.7 ± 2.1 | +6.9 ± 0.6 |
| dihydroxyboryl | 64.0 ± 2.1 | +8.8 ± 0.5 |
| dimethylphosphino | 63.5 ± 2.1 | +6.5 ± 0.5 |
| difluoromethyl | 65.9 ± 2.1 | +5.9 ± 0.5 |
| ethynyl | 59.4 ± 2.1 | +9.1 ± 0.4 |
| chloromethyl | 64.6 ± 2.1 | +7.2 ± 0.4 |
| hydroxymethyl | 63.5 ± 2.1 | +7.4 ± 0.4 |